Easiest reactions found, calculated (gas phase, no zero-point energy; products apart; closed-shell steps only)

Start: FC12COCC1=CNO2
* N=C[C@@]12COC[C@]1(F)O2, Ea = 1.54 ± 0.09 eV, reaction energy -0.92 ± 0.03 eV  ([1,3] shift of a group)
* F.c1noc2c1COC2, Ea = 1.76 ± 0.03 eV, reaction energy -0.39 ± 0.03 eV  (loss of hydrogen fluoride)
* C1=C2COC=C2ON1.F, Ea = 2.08 ± 0.03 eV, reaction energy +0.87 ± 0.03 eV  (loss of hydrogen fluoride)
* FC12COCC1=C[N-][OH+]2, Ea = 2.41 ± 0.03 eV, reaction energy +1.84 ± 0.03 eV  ([1,2] hydrogen shift)
* [O-]/[NH+]=C\C1=C(F)COC1, Ea = 2.79 ± 0.09 eV, reaction energy +0.21 ± 0.03 eV  (ring opening)
* C=C1CNOC1(F)C=O, Ea = 3.29 ± 0.09 eV, reaction energy -0.18 ± 0.03 eV

* * *

Start: CO/C(=C/N)CC(F)OC
* CO/C=C/C(=C\N)OC.F, Ea = 2.17 ± 0.03 eV, reaction energy +0.77 ± 0.03 eV  (loss of hydrogen fluoride)
* CO[C@H](C=N)C[C@H](F)OC, Ea = 3.10 ± 0.03 eV, reaction energy +0.03 ± 0.03 eV  ([1,3] hydrogen shift)
* CO.COC(F)C=C=CN, Ea = 3.29 ± 0.03 eV, reaction energy +1.49 ± 0.03 eV  (loss of methanol)
* C=C(C=N)OC.COCF, Ea = 3.33 ± 0.03 eV, reaction energy +1.03 ± 0.03 eV
* COCC(F)/C(=C\N)OC, Ea = 4.66 ± 0.03 eV, reaction energy +0.51 ± 0.03 eV

* * *

Start: C[BH-](C)[S+]1CC1Cc1ccccc1
* C[BH-](C)[SH+]/C=C\Cc1ccccc1, Ea = 2.69 ± 0.04 eV, reaction energy +0.32 ± 0.04 eV